Calculated reactions, lowest barriers found (electronic energies, gas phase; relative to separate molecules; ±4 kJ/mol)

Reactant: Fc1cncs1.N#C/N=C(\Cl)Br
Product: F[C@@]12N=C=N[C@](Cl)(Br)[C@@H]1N=CS2
Barrier: 153 kJ/mol
Reaction energy: +46 kJ/mol

Reactant: Fc1cncs1.N#C/N=C(\Cl)Br
Product: F[C@@]12SC=N[C@@H]1N=C=N[C@@]2(Cl)Br
Barrier: 155 kJ/mol
Reaction energy: +61 kJ/mol

Reactant: Fc1cncs1.N#C/N=C(\Cl)Br
Product: F[C@@]12N=C=N[C@@](Cl)(Br)[C@@H]1N=CS2
Barrier: 164 kJ/mol
Reaction energy: +48 kJ/mol

Reactant: Fc1cncs1.N#C/N=C(\Cl)Br
Product: F[C@@]12SC=N[C@@H]1N=C=N[C@]2(Cl)Br
Barrier: 168 kJ/mol
Reaction energy: +64 kJ/mol

Reactant: Fc1cncs1.N#C/N=C(\Cl)Br
Product: N=C=NC(Cl)(Br)c1ncsc1F
Barrier: 213 kJ/mol
Reaction energy: -64 kJ/mol